Isomers, calculated energies in kcal/mol (gas phase, electronic energies; best shapes found)

O=C1NCCC1C1=CC1 < NCCC(C=O)=C1C=C1 < NCCC(=C=O)C1=CC1
0.0, 29.9 ± 0.6, 30.3 ± 0.6

C[C@@H]1[C@H]2[SiH2]CC[C@@H]2C[C@H]1C < C/C=C1\[SiH2]CCC1CCC < CCC[C@@H]1CC[Si@@H]2[C@H]1[C@H]2C < C/C=C/[SiH2]CC/C=C/CC
0.0, 11.3 ± 0.7, 24.1 ± 0.7, 26.3 ± 0.7

CC(=N)C(C)(C)C(C)=O < CC(=O)C/C(C)=C(/C)N < CC(=N)[C@@]1(C)C[C@@]1(C)O
0.0, 1.1 ± 0.6, 17.4 ± 0.6

C=C=CC(CC)CBO < C=C=C1[OH+][BH2-]CC1CC < C=C=C(/C=C\C)[OH+][BH2-]C
0.0, 44.9 ± 0.6, 62.9 ± 0.6

CNc1cc[nH]n1 < CNc1ccn[nH]1 < C/N=c1\cc[nH][nH]1 < C/N=C1\CC=[NH+][N-]1 < C[N-]C1=CCN=[NH+]1
0.0, 2.2 ± 0.5, 22.5 ± 0.5, 37.6 ± 0.5, 60.1 ± 2.1

CC1=NCNCC1C < C=C1NCNCC1C < C=NCC(C)C(C)=N < C=NCC(C)C(=C)N < C=NC(=C)C(C)CN < C=NCNC(=C)CC < C=C1[NH2+]CNC[C-]1C
0.0, 8.1 ± 0.6, 12.6 ± 0.6, 16.3 ± 0.6, 19.6 ± 0.6, 22.3 ± 0.6, 64.1 ± 0.6